Easiest reactions found, calculated (gas phase, no zero-point energy; products apart; closed-shell steps only)

C=C[C@H](Br)[C@](C)(O)C#CC

| product | barrier (kJ/mol) | reaction energy (kJ/mol) | kind |
|---|---|---|---|
| CC#C[C@@]1(C)O[C@@H](C)[C@@H]1Br | 299 ± 3 | 23 ± 3 |  |
| CC#C[C@@]1(C)OCC[C@@H]1Br | 325 ± 3 | -31 ± 3 |  |
| C=C[C@H](Br)[C@]1(C)O/C1=C/C | 329 ± 3 | 28 ± 3 |  |
| C#CC.C=CC(Br)C(C)=O | 341 ± 3 | 63 ± 3 |  |
| C=CCBr.CC#CC(C)=O | 369 ± 3 | 56 ± 3 |  |

* * *

B[C@]1([C@]2(C)OC2=O)CN1

| product | barrier (kJ/mol) | reaction energy (kJ/mol) | kind |
|---|---|---|---|
| BOC(=O)/C(C)=C1\CN1 | 53 ± 3 | -171 ± 3 |  |
| BC1(C(C)=O)CN1.[C-]#[O+] | 112 ± 3 | -10 ± 3 | retro-[2+1] cycloaddition |
| BC1(C(=C)C(=O)O)CN1 | 141 ± 3 | -83 ± 3 |  |

* * *

C=C=C=C(NCN)NNC

| product | barrier (kJ/mol) | reaction energy (kJ/mol) | kind |
|---|---|---|---|
| C=C=CC(=N)NNC.C=N | 144 ± 3 | 15 ± 3 |  |
| CC#C/C(=N/CN)NNC | 174 ± 3 | -45 ± 3 | [1,5] hydrogen shift |
| C=C=CC(=N)NCN.C=N | 179 ± 3 | -84 ± 3 |  |
| CNNC(=N)C#CCCN | 247 ± 3 | -79 ± 3 | [1,5] shift of a group |

* * *

CC/C(=C/C(C)=O)OC

| product | barrier (kJ/mol) | reaction energy (kJ/mol) | kind |
|---|---|---|---|
| CCC(=O)/C=C(/C)OC | 232 ± 2 | -3 ± 2 | [1,5] shift of a group |
| C=C(O)/C=C(/CC)OC | 278 ± 2 | 36 ± 2 | [1,3] hydrogen shift |
| C=O.CC/C=C/C(C)=O | 325 ± 9 | 52 ± 2 | loss of formaldehyde |

* * *

N=C(N)C#CCF

| product | barrier (kJ/mol) | reaction energy (kJ/mol) | kind |
|---|---|---|---|
| NC(N)=C=C=CF | 224 ± 2 | 66 ± 2 | [1,5] hydrogen shift |
| N.N#CC#CCF | 275 ± 2 | 48 ± 2 | loss of ammonia |
| N=C=C=C(N)CF | 275 ± 2 | 28 ± 2 | [1,3] shift of a group |
| C=C=C(F)C(=N)N | 286 ± 2 | -7 ± 2 | [1,3] shift of a group |
| C#CCF.N=C=N | 339 ± 2 | 100 ± 2 |  |
| N=C1N/C1=C\CF | 360 ± 2 | 95 ± 2 |  |
| C#CCF.N#CN | 372 ± 2 | 86 ± 2 |  |
| NC1=C=C(F)CN1 | 388 ± 2 | 34 ± 2 |  |

* * *

O=C1[C@H]2CO[C@]1(Cl)CO2

| product | barrier (kJ/mol) | reaction energy (kJ/mol) | kind |
|---|---|---|---|
| C=COCC(=O)Cl.[C-]#[O+] | 192 ± 3 | -24 ± 3 | loss of carbon monoxide |
| C=C(Cl)OCC=O.[C-]#[O+] | 223 ± 3 | 16 ± 3 | loss of carbon monoxide |
| O=CC1(Cl)COC=CO1 | 271 ± 3 | 1 ± 3 |  |
| O=C1C[C@@H]2OC[C@@]1(Cl)O2 | 333 ± 3 | -69 ± 3 |  |